Computed reactions and their energies (gas phase, electronic energies; relative to separate molecules; products apart, ions in contact; closed-shell steps only; ±0.6 kcal/mol)

product, reaction energy (kcal/mol)

Start: BC/C=C/O.C/C(O)=C(\O)S
BCC[C@@H](O)[C@](C)(O)C(O)=S	-38
BCCC(O)O/C(C)=C(/O)S	-16
BC[C@@H]1[C@@H](O)[C@@](O)(S)[C@@]1(C)O	-22
C#CC[BH2-][OH+]/C(C)=C(/O)S.O	9

* * *

Start: C=COC(C)(C)C(Cl)=C=CN
CC(C)=C(Cl)/C(=C\N)CC=O	-35
C=C(C)C(Cl)=C=CN.CC=O	5
C=COC(C)(C)/C(Cl)=C\C=N	-12
C=CO.CC(C)=C(Cl)C#CN	15
C=COC(=C)C.NCC#CCl	35

* * *

Start: CO[C@@]1(CO)N=NC[C@@H]1C
C=O.COC1=NNCC1C	12
C=O.CC1CNN=C1CO	9
CO[C@@]1(C[O-])[NH+]=NC[C@@H]1C	48
CC1C=NN=C1CO.CO	9
C=O.COC1=[NH+][N-]CC1C	49
CO[C@@]1(CO)N=[NH+][CH-][C@@H]1C	17

* * *

Start: O=C(CO)NO
OC/C(O)=N\O	7
ONC1(O)CO1	29
C=O.NO.[C-]#[O+]	35
O/C=C(/O)NO	23
O=CC(=O)NO.[H][H]	29

* * *

Start: BC(C)(N=C)C(=C)CC
C=C(CC)C1(C)[BH2-][N+]1=C	-8

* * *

Start: CC1=NCC[SiH2]OC1
C=C1CO[SiH2]CCN1	4
C=NC(C)CO[SiH]=C	38
C=N/C(C)=C\O[SiH2]C	13
CC(C)=NCC[SiH]=O	9
C=C(C)/N=C/C[SiH2]O	-3
C=C(C)/N=C\C[SiH2]O	1

* * *

Start: CN1N=CC2=C1C2F
CC1=NN=C/C1=C\F	-52
CN1C=C2C(=N1)C2F	4

* * *

Start: [C-]#[N+]CNC=N
[C-]#[N+]C/N=C/N	-2
C1=NC=NCN1	-18
C#N.C=NC=N	11
N=C=N.[CH]N=C	46
[C-]#[N+]CNC#N.[H][H]	32

* * *

Start: N#COC(=N)F.N=CCOCS
N=C(F)NC(COCS)N=C=O	-56
N=CCOC=S.N=COC(=N)F	-17

* * *

Start: COC1=NN=CC1=S.N/C=N/CCl
COC1=C([S-])C(/[N+](=C\N)CCl)N=N1	0

* * *

Start: C=CCCC(=O)NO
O/N=C1/CCCCO1	-2
C=CC/C=C(/O)NO	25
C=C.C=CC(=O)NO	26
CC1CC=C(NO)O1	11

* * *

Start: NC1(Br)C=C/C(=C\S)O1
[Br-].[NH2+]=C1C=C/C(=C\S)O1	-4
Br.N=C1C=C/C(=C\S)O1	6
Br.Nc1ccc(C=S)o1	1
Nc1ccc(C(S)Br)o1	-8
NC1(Br)CC=C(C=S)O1	0